Loss of hydrogen fluoride: 6 computed examples (gas phase, no zero-point energy; products apart; closed-shell steps only; ±0.5 kcal/mol)

(reaction energy; kcal/mol)
CNC(C)(F)CCO → C/N=C(\C)CCO.F: 12.4
F[B-](F)(F)/[NH+]=C/Cl → F.FB(F)N[C]Cl: 63.6
CS[C@H](N)[C@@H](C)F → C/C=C(\N)SC.F: 9.5
C#C[C@](F)(C=O)[C@H](C)F → C#CC(F)(C=C)C=O.F: 17.1
C=C(ON)C(C)(F)Br → C=C(Br)C(=C)ON.F: 14.4
CS[C@]1(N)C[C@H]1F → CSC1(N)C=C1.F: 34.1